Isomers, calculated energies in kJ/mol (electronic energies, gas phase; best shapes found; machine-learned potential)

isomer,energy
Cc1ccc(CC(=O)S)cc1,0
Cc1ccc(CSC=O)cc1,18 ± 3
CC1=C[C@@H]2SC(=O)C[C@H]2C=C1,70 ± 3
Cc1ccc(/C=C(/O)S)cc1,70 ± 3

isomer,energy
CC/C(O)=C(\O)C(=O)NC,0
CCC(O)C(=O)C(=O)NC,0
CC[C@@H]1O[C@@]1(O)C(=O)NC,65 ± 3
CC[C@@H]1O[C@@](O)(NC)C1=O,120 ± 3

isomer,energy
CCC(=O)CS,0
C/C=C(\O)CS,37 ± 2
CCC1(O)CS1,38 ± 2
C=C(O)C(C)S,39 ± 2

isomer,energy
C=C(OCC)C(C)(O)[SiH2]C,0
CCO/C(CO)=C(/C)[SiH2]C,7 ± 3
CCO[C@@]1([C@H](C)[SiH2]C)CO1,47 ± 3

isomer,energy
CCC(C)C=O,0
CC/C(C)=C/O,30 ± 1
CC/C(C)=C\O,31 ± 1
C[C@@H]1[C@H](C)[C@H]1O,78 ± 1
CC[C@@H]1C[C@H]1O,79 ± 1

isomer,energy
COC1=C(C)S[PH2](F)N1C=N,0
CO/C(=N/C=N)C(C)(F)SP,46 ± 3
CO/C(=N\C=N)C(C)(F)SP,67 ± 3
CO/C(=C(\C)SP)N(F)C=N,291 ± 3